Retro-[2+2] cycloaddition, calculated reaction energy (electronic energies, gas phase; products apart; closed-shell steps only; from a machine-learned potential)

(reaction energy; kcal/mol)
CC1(N)SCS1 | C=S.CC(N)=S | 15.4 ± 0.4
C=CC1CN(C)C1(C)C | C=CC=C.CN=C(C)C | 9.4 ± 0.6
CN(C)C/C(C=O)=C1\OCS1 | C=S.CN(C)CC(=C=O)C=O | 15.5 ± 0.8
C[C@@]1(O)O[C@@H](O)[C@H]1Cl | C/C(O)=C\Cl.O=CO | 1.1 ± 0.6
N[C@@]1(N=O)C(=O)O[C@H]1O | N/C(=C\O)N=O.O=C=O | -20.5 ± 0.6
CC1=C2CCC2OCS1 | C=C.CC1=C=COCS1 | 53.6 ± 0.6
CO[C@@H]1OP[C@@H]1S | COC=O.P=CS | 7.0 ± 0.5
C[C@@]1(O)O[C@@H](O)[C@H]1Cl | CC(=O)O.O/C=C\Cl | -4.8 ± 0.6
CN[C@@H]1CC(=O)[C@H]1S | C=CNC.O=C=CS | 23.1 ± 0.6
CC1NC(CS)(CS)O1 | CC=O.N=C(CS)CS | 4.0 ± 0.6
CN[C@@H]1CC(=O)[C@H]1S | C=C=O.CN/C=C/S | 20.1 ± 0.6
CC=C=C1OCO1 | C=O.CC=C=C=O | -2.9 ± 0.3